Loss of ketene: 4 computed examples (gas phase, no zero-point energy; products apart; closed-shell steps only; machine-learned potential, ±0.6 kcal/mol)

(barrier, reaction energy; kcal/mol)
C=C(O)SN=C=C(C)C>>C=C=O.CC(C)C#[N+][S-]  33.9  6.9
CC(=O)SC(=O)F>>C=C=O.OC(F)=S  41.1  36.3
C=C(O)SN=C=C(C)C>>C=C=O.CC(C)=C=NS  54.5  17.8
C=CO[Si](C)(F)C(C)C>>C=C=O.CC(C)[SiH](C)F  72.7  48.7